Computed reactions and their energies (gas phase, no zero-point energy; products apart; ±0.6 kcal/mol)

**C1CC2(C1)OCNS2**
→ C=[NH+][S-].O=C1CCC1: ΔE 25.9 kcal/mol  (retro-[3+2] cycloaddition)
→ [CH]NSC1(O)CCC1: ΔE 47.2 kcal/mol
→ OCNSC1=CCC1: ΔE 14.3 kcal/mol

---

**CCOP(C)C(=N)O**
→ CCOP(C)C(N)=O: ΔE -11.5 kcal/mol  ([1,3] hydrogen shift)
→ CCOP(C)C#N.O: ΔE 6.0 kcal/mol  (loss of water)
→ C/P=C(\N)O.CC=O: ΔE 30.5 kcal/mol  (loss of acetaldehyde)
→ C=C.CP(O)C(=N)O: ΔE 16.4 kcal/mol  (loss of ethylene)